Lowest calculated barriers found (gas phase, electronic energies; products apart; closed-shell steps only; machine-learned potential)

Start: CCCC1(OC)CCNC1

| product | barrier (kJ/mol) | reaction energy (kJ/mol) | kind |
|---|---|---|---|
| C.CCC[C@]12CCN[C@H]1O2 | 350 ± 3 | +41 ± 3 | loss of methane |
| C=NCC(C)(CCC)OC | 354 ± 9 | +48 ± 3 |  |
| C=O.CCCC1CCNC1 | 366 ± 9 | +52 ± 3 | loss of formaldehyde |

---

Start: CC[C@](C)(Cl)[C@@H](N)O

| product | barrier (kJ/mol) | reaction energy (kJ/mol) | kind |
|---|---|---|---|
| CCC(C)(Cl)C=O.N | 170 ± 2 | +56 ± 2 | loss of ammonia |
| CCC(C)(Cl)C=N.O | 251 ± 2 | +65 ± 2 | loss of water |
| CCC(C)Cl.N=CO | 425 ± 2 | +57 ± 2 |  |